Ring opening, calculated barrier (gas phase, no zero-point energy; closed-shell steps only)

(barrier; kJ/mol)
- N[C@@H]1C=C2OC[C@H]21 → N/C=C/C1=CCO1: 43 ± 2
- CCN1C(S)=C(C)ON1C → CC[N+](=N/C)/C(S)=C(/C)[O-]: 19 ± 3
- O/N=C1/N=C=CCS1 → C=CC#[N+]/C([S-])=N/O: 84 ± 2
- CCC12CC(=O)CN1N2 → CCC1=[NH+][N-]CC(=O)C1: 210 ± 3
- N=C1NOC=NC12CO2 → N=C1NOC=[N+]=C1C[O-]: 221 ± 9
- NCC1=NCC1O → C=N/C(=C/O)CN: 127 ± 2
- CC1=C(C=O)[C@@H]2C[C@@H]2N1C → C[C-]1C(C=O)=CCC=[N+]1C: 66 ± 3
- C[C@@H]1C(=O)S[C@@H]2N[C@@H]12 → CC1[CH-][NH+]=CSC1=O: 24 ± 2
- C=NC1(F)C(=C)C=C1C → C=C=C/C(C)=C(/F)N=C: 160 ± 3
- O=C(O)C12OC=C1S2 → O=CC1=C(C(=O)O)S1: 40 ± 3
- CC(=O)C1=C(C)C(N)S1 → CC(=O)C(=S)/C(C)=C/N: 41 ± 3
- C#CC1CC(N)=C1C → C#C/C=C(\C)C(=C)N: 131 ± 2
- CC1(C)CON1S → CC(C)(C[O-])N=[SH+]: 103 ± 9
- CB/C=C1\C(=O)C1(C)O → C/[BH-]=C/C(=C=O)C(C)=[OH+]: 5 ± 3
- N[C@@]1(F)C2=C[C@@H]21 → NC(F)=C1C=C1: 158 ± 2